Computed reactions, easiest found (electronic energies, gas phase; reactants and products apart; closed-shell steps only; machine-learned potential)

{"reactant": "BO.N#Cc1ccc(CO)cc1", "reactions_kcal_mol": [{"product": "N#CC1=CC(BO)C(CO)=CC1", "reaction_energy": -3.9, "barrier": 43.9, "error": 0.9, "type": "addition"}, {"product": "N#C[C@]1(BO)C=C[C@H](CO)C=C1", "reaction_energy": 2.5, "barrier": 46.1, "error": 0.8, "type": "addition"}, {"product": "BOC1CC(C#N)=CC=C1CO", "reaction_energy": 18.9, "barrier": 65.6, "error": 0.8, "type": "addition"}, {"product": "BOC1(CO)C=CC(C#N)=CC1", "reaction_energy": 19.9, "barrier": 66.2, "error": 0.8, "type": "addition"}, {"product": "BO[C@@H]1C=C(CO)C=C[C@H]1C#N", "reaction_energy": 23.1, "barrier": 68.7, "error": 0.8, "type": "addition"}]}
{"reactant": "OCCc1ccccc1.c1ccoc1", "reactions_kcal_mol": [{"product": "OCCC1=C[C@@H]2C=C[C@H]1[C@@H]1OC=C[C@H]21", "reaction_energy": 13.4, "barrier": 44.6, "error": 0.6, "type": "[4+2] cycloaddition"}, {"product": "OCCC1=CCC=CC1c1ccoc1", "reaction_energy": 11.5, "barrier": 69.0, "error": 0.7, "type": "addition"}]}
{"reactant": "CCC1=CCC=C=C1C", "reactions_kcal_mol": [{"product": "C#C/C(C)=C(\\C=C)CC", "reaction_energy": -9.2, "barrier": 28.5, "error": 0.4, "type": "ring opening"}, {"product": "C=C1C=CCC=C1CC", "reaction_energy": -46.8, "barrier": 45.0, "error": 0.4, "type": "[1,3] hydrogen shift"}]}
{"reactant": "C/N=C1/CNN=C1OC", "reactions_kcal_mol": [{"product": "CO/C(N=N)=C1/CN1C", "reaction_energy": 51.8, "barrier": 77.6, "error": 0.7, "type": "[1,5] shift of a group"}, {"product": "C=[NH+][N-]C(=C=NC)OC", "reaction_energy": 56.5, "barrier": 79.1, "error": 0.7, "type": "ring opening"}, {"product": "CO[C@@]12N=NC[C@@H]1N2C", "reaction_energy": 24.6, "barrier": 86.9, "error": 0.6}, {"product": "CNC1=C(OC)N=NC1", "reaction_energy": 6.3, "barrier": 88.1, "error": 2.1, "type": "[1,5] hydrogen shift"}, {"product": "C=NC1=C(OC)NNC1", "reaction_energy": 15.2, "barrier": 93.9, "error": 0.7, "type": "[1,5] hydrogen shift"}, {"product": "C/N=C1/CN=NC1OC", "reaction_energy": 11.2, "barrier": 103.3, "error": 2.2, "type": "[1,3] hydrogen shift"}]}
{"reactant": "O=C(C=S)C1=NCOC1", "reactions_kcal_mol": [{"product": "[O-]/C(C=[SH+])=C1/COC=N1", "reaction_energy": 24.8, "barrier": 54.0, "error": 2.1, "type": "[1,6] hydrogen shift"}, {"product": "O=C1CSC2OCN=C12", "reaction_energy": -12.8, "barrier": 54.0, "error": 0.7}, {"product": "O=C1C2=COCN2C1S", "reaction_energy": 21.5, "barrier": 56.7, "error": 0.6}, {"product": "[O-]/C(C=S)=C1\\COC=[NH+]1", "reaction_energy": 12.9, "barrier": 59.6, "error": 0.7, "type": "[1,2] hydrogen shift"}, {"product": "C=NC(C=O)C(=O)C=S", "reaction_energy": 9.2, "barrier": 63.1, "error": 0.6}, {"product": "OC(=C=S)C1=NCOC1", "reaction_energy": 5.6, "barrier": 68.5, "error": 2.1, "type": "[1,3] hydrogen shift"}]}
{"reactant": "CC(=S)OCCC(=O)O", "reactions_kcal_mol": [{"product": "CC(=O)SCCC(=O)O", "reaction_energy": -13.1, "barrier": 51.2, "error": 0.6, "type": "[1,3] shift of a group"}, {"product": "C=C(S)OCCC(=O)O", "reaction_energy": 17.5, "barrier": 65.0, "error": 0.6, "type": "[1,3] hydrogen shift"}, {"product": "CC=S.O=CCC(=O)O", "reaction_energy": 25.2, "barrier": 73.2, "error": 0.7}, {"product": "CCOC(C)=S.O=C=O", "reaction_energy": -5.9, "barrier": 77.2, "error": 0.6, "type": "loss of carbon dioxide"}, {"product": "CC1OCCC(=O)OS1", "reaction_energy": 23.5, "barrier": 77.7, "error": 0.6}, {"product": "CC(=S)OCC=C=O.O", "reaction_energy": 38.1, "barrier": 80.2, "error": 0.6, "type": "loss of water"}, {"product": "C[C]S.O=CCC(=O)O", "reaction_energy": 71.8, "barrier": 89.4, "error": 0.6}, {"product": "C=C1OCCC(O)OS1", "reaction_energy": 44.0, "barrier": 90.5, "error": 0.6}]}